Calculated reaction energies (gas phase, electronic energies; products apart; closed-shell steps only; ±0.6 kcal/mol)

# CCC#CN(C)NC
1. C=N.CCC=C=NC; ΔE -15.5 kcal/mol
2. CCC1=[C-]N(C)[NH+]1C; ΔE 45.7 kcal/mol  (ring closure (ring of 4))
3. CC/C=[C-]/[N+](C)=N\C; ΔE 10.0 kcal/mol  ([1,4] hydrogen shift)
4. CC=C=C=NC.CN; ΔE -1.9 kcal/mol  (loss of methylamine)


# CC[C@@]1(C)[C@@H](CN)CN1C
1. C=NC.CC/C(C)=C\CN; ΔE 15.9 kcal/mol  (retro-[2+2] cycloaddition)
2. C=C1CN(C)C1(C)CC.N; ΔE 14.9 kcal/mol  (loss of ammonia)
3. C=C(CC)N(C)CCCN; ΔE -3.2 kcal/mol
4. CC[C@@]1(C)[C@@H](N)CCN1C; ΔE -16.0 kcal/mol


# CCC#CCC(=O)CC
1. CC=C=C1CC1(O)CC; ΔE 30.8 kcal/mol
2. CCc1ccc(CC)o1; ΔE -29.7 kcal/mol
3. CCC#C/C=C(/O)CC; ΔE 6.1 kcal/mol  ([1,3] hydrogen shift)
4. CCC1=C=CC(CC)O1; ΔE 36.9 kcal/mol
5. CC#CCC.CC=C=O; ΔE 27.7 kcal/mol


# CN(C)C1CSCS1
1. CN(C)CCSC=S; ΔE 13.1 kcal/mol
2. [CH2-][S+]1CC(N(C)C)S1; ΔE 41.5 kcal/mol  ([1,2] shift of a group)
3. C[NH+](C)/C=C/SC[S-]; ΔE 51.3 kcal/mol
4. C=C(SCS)N(C)C; ΔE 15.5 kcal/mol
5. CN(C)C1C[S+]1C[S-]; ΔE 52.9 kcal/mol  ([1,3] shift of a group)